Isomers by computed energy, kcal/mol (electronic energies, gas phase; best shapes found; machine-learned potential, ±0.5 kcal/mol)

isomer,energy
CC[C@@H]1CC[C@H](O)C1,0.0
CCC(C)CCC=O,6.0
CCC(CC)CC=O,6.5
C/C=C/CCC(C)O,12.8

isomer,energy
O=CCC(=O)/C=C(\O)Cl,0.0
O=C/C=C/C(O)C(=O)Cl,8.2
O=C/C=C\C(O)C(=O)Cl,10.0
O=CC[C@@H]1O[C@H]1C(=O)Cl,21.7
O=CCC1O/C1=C(/O)Cl,49.2

isomer,energy
CC/N=C(/C)OC(C)=S,0.0
C=C(S)O/C(C)=N\CC,14.9
C=C(S)OC(=C)NCC,22.9

isomer,energy
COC1CC=NCN1,0.0
C=CNC/N=C\OC,14.0
C=NC(CC=N)OC,15.1

isomer,energy
O=C(P)C(F)F,0.0
O=CC(F)(F)P,5.7
OC(F)C(F)=P,8.4
F[C@@H]1O[C@]1(F)P,19.8

isomer,energy
BrC1CC=COC1,0.0
C=C1CC(Br)CO1,2.6
C#CCC(Br)CO,27.1